Easiest reactions found, calculated (gas phase, electronic energies; products apart; closed-shell steps only)

# CC(C)C(N)CCl
  C=C(N)C(C)C.Cl   barrier 247 ± 2 kJ/mol, ΔE +56 ± 2 kJ/mol  (loss of hydrogen chloride)
  CC(C)C([NH3+])[CH-]Cl   barrier 278 ± 2 kJ/mol, ΔE +261 ± 2 kJ/mol  ([1,3] hydrogen shift)
  C[C-](C)C([NH3+])CCl   barrier 313 ± 2 kJ/mol, ΔE +308 ± 2 kJ/mol  ([1,3] hydrogen shift)
  CC(C)=CCCl.N   barrier 337 ± 2 kJ/mol, ΔE +59 ± 2 kJ/mol  (loss of ammonia)
  CC(C)C=N.CCl   barrier 344 ± 9 kJ/mol, ΔE +83 ± 2 kJ/mol  (loss of chloromethane)
  CCC.N=CCCl   barrier 437 ± 2 kJ/mol, ΔE +89 ± 2 kJ/mol

# CCCCSC#CCN
  C=CCC.NCC=C=S   barrier 172 ± 3 kJ/mol, ΔE +48 ± 3 kJ/mol
  CCCCS[C]/C=C\N   barrier 241 ± 3 kJ/mol, ΔE +44 ± 3 kJ/mol  ([1,2] hydrogen shift)
  NCC1[C]SCCCC1   barrier 282 ± 3 kJ/mol, ΔE +50 ± 3 kJ/mol
  C=CCC.NCC#CS   barrier 284 ± 3 kJ/mol, ΔE +102 ± 3 kJ/mol
  C#CSCCCC.C=N   barrier 328 ± 3 kJ/mol, ΔE +101 ± 3 kJ/mol

# CC(=O)C1=NCN=C(Cl)C1F
  C/C([O-])=C1\NC=[N+]=C(Cl)C1F   barrier 215 ± 3 kJ/mol, ΔE +16 ± 3 kJ/mol  ([1,2] hydrogen shift)
  C/C([O-])=C1\N=C[NH+]=C(Cl)C1F   barrier 238 ± 3 kJ/mol, ΔE +30 ± 3 kJ/mol  ([1,2] hydrogen shift)
  C=N/C(=C/F)C(C)=O.N#CCl   barrier 271 ± 3 kJ/mol, ΔE +173 ± 3 kJ/mol  (retro-[4+2] cycloaddition)
  C=C=O.FC1C=NCN=C1Cl   barrier 365 ± 3 kJ/mol, ΔE +128 ± 3 kJ/mol  (loss of ketene)